[3,3] sigmatropic shift: 12 computed examples (gas phase, electronic energies; closed-shell steps only; from a machine-learned potential)

(barrier, reaction energy; kJ/mol)
C=C(SC)SC(C)=C=O>>CC#COCC(=S)SC  212 ± 3  124 ± 3
C#C/C(=C/C(O)OC=N)CO>>C#CC(/C=C/O)(CO)NC=O  155 ± 3  -26 ± 3
C=CCN=C=C=C(C)C>>C=CCC(C#N)=C(C)C  66 ± 3  -189 ± 3
CC1=NC1OC=O>>CC1(OC=O)C=N1  113 ± 2  18 ± 2
C=C[C@H]1CC[C@H]1C(=N)NC>>CN/C1=C\CC/C=C/CN1  182 ± 3  106 ± 3
C#COC(=C)C(=C)PC>>C=C=C(CC=C=O)PC  122 ± 3  -109 ± 3
CC#C[C@]1(C)O[C@@H]1C(C)=N>>CC1=C=C(C)OC=C(C)N1  166 ± 3  3 ± 3
C=C=C1CCN=CO1>>C=NC1OC(=C)C1=C  291 ± 3  47 ± 2
C=C=NC1C=CC1>>N#CCC1C=CC1  108 ± 2  -129 ± 2
C=C=C(OC)C(C)(C)C#N>>COC#CCN=C=C(C)C  233 ± 3  175 ± 3
O=C1CCC=CC1O>>C=C[C@H]1OC(=C)[C@@H]1O  332 ± 1  174 ± 1
C#CC(C)(C)CC(=O)F>>C=C(F)OC=C=C(C)C  233 ± 3  132 ± 3